Computed reactant, transition state and product (electronic energies, gas phase; ±0.5 kcal/mol)

CCC1(C)OCC/C1=N\N → C=C(CC)/C(CCO)=N/N

24
reactant, positions in Å
C 0.11 -2.28 0.51
C 1.22 -1.25 0.35
C 0.81 0.02 -0.39
C 2.02 0.91 -0.62
O 0.24 -0.28 -1.67
C -1.18 -0.17 -1.64
C -1.50 0.86 -0.56
C -0.30 0.77 0.33
N -0.12 1.26 1.49
N -1.15 2.02 2.01
H -0.23 -2.64 -0.46
H -0.75 -1.85 1.04
H 0.46 -3.13 1.09
H 1.59 -0.95 1.33
H 2.05 -1.70 -0.20
H 2.74 0.39 -1.24
H 2.48 1.16 0.33
H 1.72 1.83 -1.12
H -1.51 0.12 -2.63
H -1.62 -1.14 -1.39
H -2.43 0.64 -0.04
H -1.58 1.87 -0.97
H -2.07 1.71 1.73
H -1.07 2.02 3.02

24
transition state, 67 kcal/mol above the reactant
C 0.55 -2.16 0.92
C 1.51 -0.99 0.75
C 0.98 0.18 -0.01
C 1.82 0.95 -0.87
O 0.15 -0.66 -1.69
C -1.15 -0.13 -1.71
C -1.20 1.11 -0.80
C -0.34 0.75 0.37
N -0.58 0.84 1.63
N -1.73 1.48 2.03
H 0.27 -2.55 -0.06
H -0.35 -1.85 1.44
H 1.02 -2.95 1.50
H 1.78 -0.59 1.73
H 2.44 -1.31 0.27
H 1.11 0.26 -1.75
H 2.87 0.69 -0.88
H 1.59 2.00 -0.99
H -1.45 0.12 -2.73
H -1.85 -0.88 -1.34
H -2.23 1.36 -0.53
H -0.78 1.98 -1.31
H -2.51 1.39 1.39
H -1.98 1.14 2.95

24
product, +11 kcal/mol relative to the reactant
C 1.46 -1.95 1.25
C 1.83 -0.46 1.24
C 1.16 0.29 0.12
C 1.83 0.57 -1.01
O -0.90 -0.34 -2.53
C -1.77 0.38 -1.70
C -1.04 1.36 -0.78
C -0.26 0.66 0.31
N -0.79 0.32 1.43
N -2.10 0.68 1.67
H 1.74 -2.42 0.31
H 0.39 -2.07 1.40
H 1.98 -2.46 2.06
H 1.56 -0.02 2.19
H 2.91 -0.36 1.11
H -0.22 -0.75 -1.99
H 2.86 0.28 -1.10
H 1.38 1.07 -1.85
H -2.44 0.93 -2.36
H -2.39 -0.30 -1.10
H -1.76 2.03 -0.31
H -0.38 1.98 -1.38
H -2.71 0.61 0.87
H -2.45 0.12 2.44

Bond lengths, start to saddle to product (Å; atoms in order): C3–O5 1.44, 2.05, 3.42; C4–H16 1.09, 1.33, 2.62; O5–H16 2.62, 1.33, 0.96


CCOP(C)CC → C=PCC.CCO (loss of ethanol)

20
reactant, positions in Å
C 1.85 0.42 2.77
C 1.19 -0.57 1.85
O 0.61 0.15 0.76
P -0.39 -0.69 -0.24
C 0.67 -0.82 -1.73
C -1.44 0.71 -0.75
C -2.42 0.33 -1.86
H 2.64 0.96 2.25
H 1.13 1.14 3.14
H 2.29 -0.10 3.62
H 1.92 -1.29 1.47
H 0.41 -1.13 2.37
H 0.09 -1.23 -2.56
H 1.07 0.15 -2.01
H 1.49 -1.51 -1.52
H -1.98 1.04 0.14
H -0.80 1.54 -1.07
H -1.91 0.06 -2.78
H -3.10 1.15 -2.08
H -3.03 -0.53 -1.56

20
transition state, 61 kcal/mol above the reactant
C 2.23 0.80 2.34
C 1.32 -0.26 1.77
O 0.61 0.27 0.64
P -0.47 -0.98 -0.37
C 0.70 -0.79 -1.62
C -1.71 0.32 -0.73
C -2.75 -0.19 -1.72
H 2.96 1.12 1.59
H 1.66 1.67 2.64
H 2.77 0.42 3.20
H 1.88 -1.15 1.46
H 0.57 -0.57 2.50
H 0.50 -0.09 -2.43
H 1.15 0.06 -0.35
H 1.28 -1.66 -1.90
H -2.17 0.62 0.21
H -1.18 1.19 -1.14
H -2.29 -0.47 -2.66
H -3.50 0.57 -1.92
H -3.26 -1.07 -1.33

20
product, +36 kcal/mol relative to the reactant
C 2.41 0.50 2.46
C 0.92 0.29 2.28
O 0.38 1.11 1.25
P -0.25 -1.21 -1.17
C 1.05 -0.48 -1.89
C -1.62 -0.01 -1.44
C -2.93 -0.72 -1.80
H 2.94 0.23 1.55
H 2.62 1.54 2.69
H 2.79 -0.13 3.27
H 0.70 -0.76 2.07
H 0.38 0.57 3.18
H 1.00 0.47 -2.42
H 0.77 0.82 0.42
H 2.02 -0.96 -1.87
H -1.74 0.54 -0.50
H -1.34 0.71 -2.21
H -2.84 -1.26 -2.74
H -3.74 0.00 -1.90
H -3.21 -1.43 -1.03

Bond lengths, start to saddle to product (Å; atoms in order): O3–P4 1.65, 1.94, 3.41; C5–H14 1.09, 1.59, 2.67; O3–H14 2.81, 1.14, 0.96


CSC(O)C(=O)O → CS.O=CC(=O)O (loss of methanethiol)

13
reactant, positions in Å
C -0.83 -1.06 1.27
S 0.59 0.03 1.44
C 0.45 0.98 -0.10
O -0.76 1.68 -0.21
C 0.54 0.03 -1.27
O -0.39 -0.56 -1.76
O 1.81 -0.11 -1.68
H -1.70 -0.49 0.97
H -1.00 -1.50 2.26
H -0.63 -1.85 0.55
H 1.32 1.63 -0.10
H -0.87 2.17 0.61
H 1.81 -0.77 -2.38

13
transition state, 50 kcal/mol above the reactant
C -0.80 -1.04 1.22
S 0.49 0.18 1.55
C 0.41 1.20 -0.29
O -0.68 1.84 -0.03
C 0.41 0.13 -1.37
O -0.57 -0.40 -1.81
O 1.66 -0.16 -1.77
H -1.51 -0.61 0.52
H -1.28 -1.28 2.16
H -0.34 -1.93 0.81
H 1.39 1.70 -0.22
H -0.44 1.38 1.28
H 1.59 -0.84 -2.44

13
product, +14 kcal/mol relative to the reactant
C -1.12 -0.87 1.35
S 0.56 -0.31 1.72
C 0.22 1.38 -0.91
O -0.94 1.69 -0.82
C 0.63 0.05 -1.52
O -0.11 -0.85 -1.77
O 1.95 0.04 -1.77
H -1.60 -0.20 0.65
H -1.70 -0.97 2.26
H -1.01 -1.85 0.88
H 1.05 2.03 -0.59
H 0.22 0.85 2.29
H 2.17 -0.82 -2.15

Bond lengths, start to saddle to product (Å; atoms in order): S2–C3 1.81, 2.11, 3.15; O4–H12 0.96, 1.41, 3.42; S2–H12 2.72, 1.54, 1.34